Easiest calculated reactions found for [SiH3]c1ccco1, by partner (gas phase, no zero-point energy; relative to separate molecules; closed-shell steps only)

- phosphine → [SiH3]C1(P)C=CCO1 (barrier 43.0 ± 0.5 kcal/mol, reaction energy 1.2 ± 0.5 kcal/mol)
- formonitrile oxide → [SiH3][C@]12C=NO[C@H]1C=CO2 (barrier 15.6 ± 0.6 kcal/mol, reaction energy -25.4 ± 0.7 kcal/mol)
- methanethiol → CSC1([SiH3])C=CCO1 (barrier 37.4 ± 0.6 kcal/mol, reaction energy 0.5 ± 0.6 kcal/mol)
- pyridine → [SiH3][C@]12OC=C[C@H]1[C@H]1C=C[C@@H]2N=C1 (barrier 37.0 ± 0.9 kcal/mol, reaction energy 14.6 ± 0.9 kcal/mol)
- phenol → O=C1C=CC=C[C@H]1[C@H]1C=CO[C@@H]1[SiH3] (barrier 40.1 ± 0.9 kcal/mol, reaction energy 17.5 ± 0.9 kcal/mol)
- hydrogen sulfide → [SiH3]C1(S)C=CCO1 (barrier 38.3 ± 0.5 kcal/mol, reaction energy 2.9 ± 0.5 kcal/mol)
- hydrogen chloride → [SiH3]C1(Cl)C=CCO1 (barrier 29.8 ± 0.5 kcal/mol, reaction energy 4.0 ± 0.5 kcal/mol)
- N,N-dimethylvinylamine → CN(C)[C@H]1C[C@]2([SiH3])C=C[C@H]1O2 (barrier 32.4 ± 0.8 kcal/mol, reaction energy -2.5 ± 0.8 kcal/mol)
- vinyl alcohol → O[C@H]1C[C@@]2([SiH3])C=C[C@@H]1O2 (barrier 29.6 ± 0.7 kcal/mol, reaction energy -5.6 ± 0.6 kcal/mol)
- methyl hydroperoxide → CO[C@H]1C=C[C@](O)([SiH3])O1 (barrier 40.5 ± 2.1 kcal/mol, reaction energy -61.3 ± 0.6 kcal/mol)
- pyrrole → [SiH3]C1=C[C@H]2[C@@H](O1)[C@@H]1C=C[C@H]2N1 (barrier 33.4 ± 0.8 kcal/mol, reaction energy 10.4 ± 0.8 kcal/mol)
- phosphaethene → [SiH3][C@]12C=C[C@H](CP1)O2 (barrier 8.6 ± 0.6 kcal/mol, reaction energy -17.3 ± 0.6 kcal/mol)
- hydrogen bromide → [SiH3]C1(Br)C=CCO1 (barrier 22.4 ± 0.5 kcal/mol, reaction energy 0.6 ± 0.5 kcal/mol)
- cyclopentadiene → [SiH3]C1=C[C@H]2[C@@H](O1)[C@@H]1C=C[C@H]2C1 (barrier 24.5 ± 0.8 kcal/mol, reaction energy -13.5 ± 0.8 kcal/mol)